Calculated reactions and barriers (gas phase, no zero-point energy; relative to separate molecules; ±4 kJ/mol)

reactant: N#CC[CH2:1]C(=O)C(c1ccc(N)cc1)[O-:2]
product: N#CC/[CH:1]=C(/[O-])C(c1ccc(N)cc1)[OH:2]
bonds: broken C1–H3; formed O2–H3
barrier: 72 kJ/mol
reaction energy: -26 kJ/mol

reactant: N#CCC[C:1](=O)[CH:2]([O-])[c:3]1ccc(N)cc1
product: N#CCC[C:1]([O-])([CH:2]=O)[c:3]1ccc(N)cc1
bonds: broken C2–C3; formed C1–C3
barrier: 85 kJ/mol
reaction energy: -14 kJ/mol

reactant: N#CC[CH2:1][C:2](=O)C(c1ccc(N)cc1)[O-:3]
product: N#CC[CH2:1][O:3]C(c1ccc(N)cc1)[C-:2]=O
bonds: broken C1–C2; formed C1–O3
barrier: 316 kJ/mol
reaction energy: 169 kJ/mol

reactant: C/C=C/O[C:3]#CN1[O:4][S:5]1.CC#C[NH:1]C#[N:2]
product: CC#C[N:1]=C=[N:2][S:5][N+](=C=[CH:3]O/C=C/C)[O-:4]
bonds: broken N1–H6, O4–S5; formed N2–S5, H6–C3
barrier: 94 kJ/mol
reaction energy: -156 kJ/mol

reactant: C/C=C/O[C:3]#[C:4]N1OS1.C[C:1]#C[NH:2]C#N
product: C/C=C/O/[C:3]([C:1](C)=C=[N:2]C#N)=[CH:4]\N1OS1
bonds: broken N2–H5; formed C1–C3, H5–C4
barrier: 95 kJ/mol
reaction energy: -279 kJ/mol